Isomers, calculated energies in kJ/mol (gas phase, no zero-point energy; best shapes found; machine-learned potential)

CC(C)[SiH2]SC(C)(C)C  0
CC(C)CSC(C)(C)[SiH3]  104 ± 3
CC(C)(C)SC(C)(C)[SiH3]  111 ± 3

CC1=C(C=O)COC=C1  0
C=C1C=COCC1C=O  15 ± 2
C=C(C=O)C(=C)CC=O  40 ± 2
C=C1C=COC/C1=C\O  42 ± 2
O=C1CC2=CCOCC12  77 ± 2
C1=C2CO[C@H]3[C@@H]1OC[C@@H]23  245 ± 2

C=C(CCO)C(=O)C#COC  0
COC#CC(=O)C1(C)CCO1  40 ± 2
COC#C[C@H]1O[C@]1(C)CC=O  62 ± 2
CC1(C(O)=C=C2CO2)CCO1  94 ± 2

S/C=C/C=C/c1cccs1  0
C(=C\C1CS1)/c1cccs1  5 ± 3
SCC=C=Cc1cccs1  72 ± 3
SC1C=C1/C=C1\CC=CS1  208 ± 3

CC(=O)CC#CC#N  0
N#CC#CCCC=O  18 ± 2
N#CC#C/C=C/CO  60 ± 2
N#CC#CCC1CO1  115 ± 2
N=C=C=C1CC12CO2  332 ± 2

C=C/C(=C/B(O)O)OC(C)=O  0
CC(=O)OCC=C=CB(O)O  38 ± 3
C=C(O)OCC=C=CB(O)O  175 ± 3